Calculated reactions (gas phase, no zero-point energy; relative to separate molecules; closed-shell steps only)

{"reactant": "C=CC(=C)OC.N#CCF", "reactions_kcal_mol": [{"product": "COC1=CCN=C(CF)C1", "barrier": 25.4, "error": 0.7, "type": "[4+2] cycloaddition"}, {"product": "COC1=CCC(CF)=NC1", "barrier": 29.2, "error": 0.8, "type": "[4+2] cycloaddition"}, {"product": "C=C(OC)C(C)N=C=CF", "barrier": 44.2, "error": 0.8, "type": "addition"}, {"product": "C=C[C@](C)(OC)[C@H](F)C#N", "barrier": 50.1, "error": 2.1, "type": "addition"}, {"product": "C=CC(CN=C=CF)OC", "barrier": 60.3, "error": 0.8, "type": "addition"}, {"product": "C=C/C(=C/C(=N)CF)OC", "barrier": 60.9, "error": 0.8, "type": "addition"}, {"product": "C=CC(=O)C/C(CF)=N\\C", "barrier": 66.7, "error": 2.1}]}
{"reactant": "C=C/C=C/OC.N#CCF", "reactions_kcal_mol": [{"product": "COC1C=CCN=C1CF", "barrier": 29.5, "error": 0.7, "type": "[4+2] cycloaddition"}, {"product": "C=CCC(N=C=CF)OC", "barrier": 46.1, "error": 0.8, "type": "addition"}, {"product": "COC/C=C\\CC(F)C#N", "barrier": 56.6, "error": 2.1, "type": "addition"}]}
{"reactant": "CC(=O)O.N#CCc1ccc(Cl)cc1", "reactions_kcal_mol": [{"product": "CC(=O)OC(=N)Cc1ccc(Cl)cc1", "barrier": 21.5, "error": 1.0, "type": "addition"}]}
{"reactant": "CNCCC(C)CN", "reactions_kcal_mol": [{"product": "C=CC(C)CN.CN", "barrier": 70.1, "error": 0.6, "type": "loss of methylamine"}, {"product": "C=C(C)CCNC.N", "barrier": 74.7, "error": 0.6, "type": "loss of ammonia"}, {"product": "C=N.CCCCNC", "barrier": 102.8, "error": 0.6}]}
{"reactant": "C=C(CF)C1CO1", "reactions_kcal_mol": [{"product": "C=C(CF)CC=O", "barrier": 52.5, "error": 2.1}, {"product": "C=C(CF)C(C)=O", "barrier": 62.7, "error": 2.1}, {"product": "C/C(=C\\C=O)CF", "barrier": 65.2, "error": 2.1}]}
{"reactant": "C=C(N)C1CO1", "reactions_kcal_mol": [{"product": "C=C(N)C(C)=O", "barrier": 63.6, "error": 2.1}, {"product": "CC(=N)C1CO1", "barrier": 66.9, "error": 0.4, "type": "[1,3] hydrogen shift"}, {"product": "C/C(N)=C\\C=O", "barrier": 67.7, "error": 2.0}]}